[3,3] sigmatropic shift, calculated (gas phase, electronic energies; closed-shell steps only; machine-learned potential)

(barrier, reaction energy; kJ/mol)
CC=C=CS/C=C\C>>C#C[C@H](C)[C@@H](C)C=S  114 ± 2  -3 ± 2
N#CSC1NC(O)=C1F>>OC1(N=C=S)NC=C1F  119 ± 3  -21 ± 3
C#CN(OC=O)C(=O)NC=C>>C=CNC(=O)N=C=COC=O  136 ± 3  -188 ± 3
C=C=NC1(Cl)COCC1=O>>N#CCOC1=C(Cl)COC1  147 ± 3  -11 ± 3
C=C(Br)CC(O)=C=CC>>C=C(Br)CC(C)C#CO  161 ± 3  41 ± 3
C=NCC(C)/C(C)=C(\F)Cl>>C=NCC(F)(Cl)/C(C)=C\C  175 ± 3  -11 ± 3
C=C[C@H]1SC=C[C@H]1[C@H](C)S>>C[C@H](S)[C@H]1C=CC[C@@H]1C=S  176 ± 3  -6 ± 3
C/C=C1/OCC=NO1>>C=CN1OC(=O)C1C  182 ± 9  -46 ± 2
CC(C=O)(OC#CO)OC=S>>C/C(=C/OSC=O)OC#CO  231 ± 9  78 ± 3
C=C1CNC(=O)N1N>>C=C1COC(=N)N1N  419 ± 2  81 ± 2